Loss of fluoromethane, calculated (electronic energies, gas phase; closed-shell steps only; machine-learned potential, ±0.7 kcal/mol)

barrier in kcal/mol
CC1=C(C(C)C)C1CF | C=C1C=C1C(C)C.CF | 92.7
C=C(C)C[O+](C)[B-](F)(F)F | C=C(C)COB(F)F.CF | 66.5
COC(C)(F)N1C=CCN1 | CC(=O)N1C=CCN1.CF | 77.2
CC1=C(C(C)C)C1CF | CC1=CC1=C(C)C.CF | 91.6
NC(CO)COCF | CF.NC(C=O)CO | 90.7
COC(F)(P)C(C)(C)C | CC(C)(C)C(=O)P.CF | 76.6